Computed reactions and their energies (electronic energies, gas phase; relative to separate molecules; machine-learned potential, ±0.5 kcal/mol)

reactant: C#C/C=C\C#N.O
product: C=C(O)/C=C\C#N
reaction energy: -31 kcal/mol

reactant: C#C/C=C\C#N.O
product: C#C/C=C\C(=N)O
reaction energy: -8 kcal/mol

reactant: C#C/C=C\C#N.O
product: N#CCC=C=CO
reaction energy: -11 kcal/mol

reactant: C#C/C=C\C#N.O
product: C#CCC(O)C#N
reaction energy: -8 kcal/mol

reactant: C#C/C=C\C#N.O
product: C#CC(O)C=C=N
reaction energy: 18 kcal/mol

reactant: C#C/C=C\C#N.O
product: C=C=CC(O)C#N
reaction energy: -7 kcal/mol


reactant: C=C/C=C/C#N.O
product: N#CC/C=C\CO
reaction energy: -4 kcal/mol

reactant: C=C/C=C/C#N.O
product: N#C/C=C/CCO
reaction energy: -8 kcal/mol

reactant: C=C/C=C/C#N.O
product: N#CC/C=C/CO
reaction energy: -6 kcal/mol